Calculated start, saddle point and product (gas phase, electronic energies; ±1.8 kJ/mol)

C1=NOC2=CC12 → C#N.O=C1C=C1 (retro-[4+2] cycloaddition)

9
reactant, positions in Å
C -0.715 -0.193 0.829
N -0.277 -1.399 0.936
O 0.933 -1.554 0.128
C 0.987 -0.384 -0.530
C 0.359 0.316 -1.438
C 0.158 0.712 0.025
H -1.590 0.050 1.413
H -0.124 0.296 -2.397
H 0.506 1.646 0.445

9
transition state, 21 kJ/mol above the reactant
C -0.731 -0.248 0.884
N -0.386 -1.424 1.131
O 1.142 -1.554 0.053
C 0.946 -0.491 -0.585
C 0.297 0.291 -1.432
C 0.134 0.656 -0.015
H -1.620 0.129 1.378
H 0.023 0.537 -2.441
H 0.432 1.594 0.438

9
product, -206 kJ/mol relative to the reactant
C -2.416 0.377 1.640
N -1.475 0.937 1.279
O 2.746 -1.546 -1.499
C 1.864 -0.804 -1.156
C 0.593 -0.185 -1.353
C 1.282 0.127 -0.243
H -3.284 -0.141 1.975
H -0.321 0.004 -1.893
H 1.248 0.718 0.658

Changing bonds at start, saddle and product (Å; atoms numbered as listed): C1-C6 1.49, 1.54, 4.16; N2-O3 1.46, 1.87, 5.63